Calculated relative energies of isomers, kJ/mol (electronic energies, gas phase; best shapes found; from a machine-learned potential)

CC1=CNC(CBr)SS1 < C/C(S)=C/NC(=S)CBr < CC(=S)CNC(=S)CBr < C/C(=C/N=C/CBr)SS < C/C(=C/N=C\CBr)SS < CC(=S)/C=[NH+]\C([S-])CBr
0, 10 ± 3, 14 ± 3, 70 ± 3, 83 ± 3, 175 ± 9

CC(=O)N(O)C(S)NCN < CC(=O)N(O)C([S-])[NH2+]CN < C=C(O)N(O)C(S)NCN
0, 32 ± 3, 86 ± 3

C=C[C@H]1O[C@H](NO)C(=O)S1 < O/N=C\[C@@]1(O)C=C[C@@H](O)S1 < ON[C@H]1O[C@@H]2C=C[C@@]1(O)S2
0, 4 ± 3, 70 ± 3

C=NCC(=[NH2+])NC[BH2-]O < [NH2+]=C1CNC[BH2-]CN1O < BCN(O)C(=N)CNC < BCN(O)C1(N)CNC1
0, 229 ± 3, 260 ± 3, 308 ± 3